Calculated reactions (gas phase, electronic energies; relative to separate molecules; closed-shell steps only; from a machine-learned potential)

reaction, barrier (kcal/mol)
O=C1OC(=S)CCC1(S)S >> O[C@@]12OC(=S)CC[C@]1(S)S2  32.2 ± 0.7
O=C1OC(=S)CCC1(S)S >> O=C1OC(=S)CCC1=S.S  42.3 ± 0.7
O=C1OC(=S)CCC1(S)S >> O=C1SC1(S)CCC(O)=S  42.8 ± 0.7
O=C1OC(=S)CCC1(S)S >> O=C(S)CCC1(S)SC1=O  47.8 ± 0.7
O=C1OC(=S)CCC1(S)S >> O=C1OC(S)=CCC1(S)S  58.4 ± 0.7
O=C1OC(=S)CCC1(S)S >> O=C(O)C(S)(S)CC=C=S  59.3 ± 0.7
C[Si](N)(C=S)C(=O)NCF >> C[Si](N)(C=S)NCF.[C-]#[O+]  43.5 ± 0.7
C[Si](N)(C=S)C(=O)NCF >> C=NC(=O)[Si](C)(N)C=S.F  51.1 ± 0.7
C[Si](N)(C=S)C(=O)NCF >> C[Si@@]1(N)/C(=N/CF)O[C@@H]1S  59.4 ± 0.7
C=C=NC(F)=S.F[C@@H]1CO[C@H]1Br >> C=C(/N=C(/F)S)[C@@]1(F)CO[C@H]1Br  40.2 ± 0.8
C=C=NC(F)=S.F[C@@H]1CO[C@H]1Br >> C=C(/N=C(/F)S)[C@@]1(Br)OC[C@H]1F  42.4 ± 0.9
C=C=N[C@@]1(C)C[C@@H]1F >> C=C/N=C(/C)C(=C)F  52.1 ± 0.6
C=C=N[C@@]1(C)C[C@@H]1F >> C=C/N=C(C)\C=C\F  52.9 ± 2.1
C=C=N[C@@]1(C)C[C@@H]1F >> C#C/N=C(/C)CCF  63.3 ± 2.1
C=C1SCSS1.PCC(P)=S >> P=C(CP)SCC1SCSS1  23.0 ± 0.9
C=C1SCSS1.PCC(P)=S >> P/C=C(/P)SCC1SCSS1  26.0 ± 0.8
C=C1SCSS1.PCC(P)=S >> CC1(S/C(P)=C\P)SCSS1  31.8 ± 0.8
C=C1SCSS1.PCC(P)=S >> PCC1(P)CSSC(=S)CS1  44.1 ± 0.8
CC=C=C1NN=CS1 >> CC=C=C=[NH+]/N=C\[S-]  46.0 ± 0.6
CC=C=C1NN=CS1 >> CC=C=C1[N-][NH+]=CS1  62.9 ± 0.6
CC=C=C1NN=CS1 >> CC=C=C1NN[C]S1  68.6 ± 0.6
CC=C=C1NN=CS1 >> C.C#Cc1nncs1  73.9 ± 0.6